Calculated reactions, lowest barriers found (gas phase, electronic energies; products apart; closed-shell steps only; ±0.019 eV)

reaction, reaction energy, barrier (eV)
CC(=O)COC(CO)C(C)C>>C=C(C)O.CC(C)C(=O)CO,+0.30,2.68
CC(=O)COC(CO)C(C)C>>CC(=O)CO.CC(C)/C=C\O,+0.47,3.15
CC(=O)COC(CO)C(C)C>>CC(=O)CO.CC(C)/C=C/O,+0.50,3.18
CC(=O)COC(CO)C(C)C>>C=C(OCC(C)=O)C(C)C.O,+0.30,3.43
CC(=O)COC(CO)C(C)C>>CC(C)C1COCO1.C[C]O,+2.83,4.23
CC(=O)COC(CO)C(C)C>>C=O.CC(=O)COCC(C)C,+0.90,4.55